Calculated start, saddle point and product (gas phase, no zero-point energy; ±3 kJ/mol)

CN(C)C1=CCCS1(=O)=O → C=[N+](C)C1=S(=O)([O-])CCC1 ([1,4] hydrogen shift)

Start (Å)
C 1.93 1.57 0.54
C 2.32 0.44 -0.41
C 1.05 -0.23 -0.86
C -0.06 0.04 -0.15
S 0.34 1.12 1.21
O -0.54 2.24 1.26
O 0.52 0.32 2.39
N -1.36 -0.37 -0.34
C -2.16 -0.61 0.85
C -1.53 -1.36 -1.38
H 2.60 1.72 1.38
H 1.77 2.51 0.01
H 2.97 -0.28 0.10
H 2.88 0.84 -1.25
H 1.06 -0.92 -1.69
H -3.20 -0.74 0.54
H -2.11 0.26 1.52
H -1.84 -1.49 1.40
H -1.13 -0.97 -2.32
H -1.03 -2.30 -1.15
H -2.59 -1.55 -1.51

Saddle point (Å), 218 kJ/mol above the start
C 1.92 1.36 0.56
C 2.18 0.20 -0.41
C 0.83 -0.19 -1.03
C -0.25 0.28 -0.24
S 0.28 1.12 1.21
O -0.41 2.37 1.38
O 0.32 0.21 2.32
N -1.37 -0.45 -0.29
C -2.35 -0.44 0.79
C -1.29 -1.50 -1.21
H 2.60 1.41 1.41
H 1.91 2.32 0.04
H 2.59 -0.65 0.14
H 2.90 0.50 -1.16
H 0.77 -0.09 -2.11
H -3.30 -0.80 0.40
H -2.48 0.58 1.14
H -2.00 -1.06 1.61
H -1.20 -1.20 -2.25
H 0.25 -1.45 -1.07
H -2.03 -2.27 -1.04

Product (Å), 101 kJ/mol from the start
C 1.87 1.32 0.52
C 2.26 0.11 -0.33
C 0.98 -0.38 -1.02
C -0.13 -0.14 -0.05
S 0.35 0.81 1.31
O -0.53 1.93 1.54
O 0.68 -0.00 2.45
N -1.38 -0.55 -0.28
C -2.39 -0.29 0.76
C -1.78 -1.19 -1.38
H 2.58 1.58 1.29
H 1.63 2.19 -0.09
H 2.64 -0.67 0.32
H 3.03 0.37 -1.05
H 0.80 0.18 -1.95
H -3.32 -0.76 0.46
H -2.51 0.78 0.88
H -2.05 -0.73 1.70
H -1.07 -1.38 -2.16
H 1.05 -1.43 -1.29
H -2.81 -1.51 -1.44

Bond lengths, start to saddle to product (Å; atoms in order): C10–H20 1.10, 1.54, 2.85; C3–H20 2.95, 1.39, 1.10


C=NC/[NH+]=C(/C)OCOC → C=NC[O+](COC)C(C)=N ([3,3] sigmatropic shift)

Start (Å)
C -0.35 2.40 -2.53
N 0.18 1.25 -2.57
C 1.27 1.02 -1.65
N 1.21 -0.39 -1.26
C 0.81 -0.85 -0.10
C 0.73 -2.31 0.14
O 0.53 0.04 0.80
H -1.15 2.62 -3.23
H -0.04 3.19 -1.85
H 2.22 1.16 -2.18
H 1.25 1.63 -0.76
H 1.38 -1.07 -1.98
H -0.27 -2.57 0.48
H 1.45 -2.59 0.91
H 0.96 -2.86 -0.77
C -0.02 -0.42 2.11
O -1.27 -0.92 1.97
C -2.29 0.07 1.81
H 0.03 0.50 2.70
H 0.64 -1.19 2.50
H -2.26 0.78 2.63
H -2.17 0.59 0.86
H -3.24 -0.46 1.82

Saddle point (Å), 254 kJ/mol above the start
C 0.20 1.84 -1.10
N 0.92 1.32 -2.10
C 2.13 1.00 -1.73
N 1.53 -0.93 -0.65
C 0.27 -0.91 -0.58
C -0.74 -1.91 -1.02
O -0.30 0.25 -0.06
H -0.83 2.11 -1.31
H 0.69 2.31 -0.25
H 2.78 0.50 -2.44
H 2.57 1.35 -0.80
H 1.88 -1.79 -1.05
H -1.45 -1.43 -1.69
H -1.28 -2.27 -0.15
H -0.26 -2.74 -1.53
C 0.04 0.48 1.39
O -0.54 -0.47 2.14
C -1.95 -0.27 2.38
H -0.33 1.48 1.57
H 1.12 0.39 1.47
H -2.11 0.71 2.81
H -2.50 -0.37 1.45
H -2.25 -1.04 3.07

Product (Å), 170 kJ/mol from the start
C 0.94 1.24 -0.43
N 0.98 0.96 -1.82
C 1.20 1.94 -2.61
N 1.79 -1.36 0.34
C 0.67 -1.19 -0.16
C -0.29 -1.98 -0.96
O 0.10 0.16 0.15
H 0.43 2.16 -0.15
H 1.92 1.15 0.03
H 1.26 1.73 -3.67
H 1.33 2.97 -2.28
H 2.18 -2.28 0.15
H -0.53 -1.43 -1.87
H -1.20 -2.14 -0.39
H 0.15 -2.94 -1.22
C -0.13 0.33 1.67
O -1.02 -0.58 2.05
C -2.39 -0.22 1.83
H -0.46 1.37 1.74
H 0.85 0.13 2.11
H -2.62 0.71 2.35
H -2.59 -0.11 0.76
H -2.99 -1.03 2.24

Bond lengths, start to saddle to product (Å; atoms in order): C3–N4 1.47, 2.29, 4.47; C1–O7 4.18, 1.96, 1.48


CNCCN=O → C=NC.C=NO

Start (Å)
C -1.58 -0.14 0.83
N -0.29 0.52 1.03
C 0.84 -0.24 0.53
C 1.25 0.07 -0.92
N 0.16 -0.29 -1.83
O -0.40 0.68 -2.30
H -1.78 -0.47 -0.19
H -1.63 -1.02 1.48
H -2.37 0.53 1.14
H -0.31 1.44 0.62
H 0.62 -1.30 0.63
H 1.72 -0.04 1.15
H 2.10 -0.55 -1.19
H 1.49 1.13 -1.04

Saddle point (Å), 117 kJ/mol above the start
C -1.62 -0.32 0.71
N -0.48 0.58 0.83
C 0.70 0.06 1.01
C 1.38 -0.18 -1.32
N 0.15 0.02 -1.72
O -0.31 1.22 -1.48
H -1.61 -0.76 -0.29
H -1.55 -1.10 1.47
H -2.54 0.24 0.85
H -0.48 1.32 0.05
H 0.79 -0.97 1.34
H 1.55 0.72 1.07
H 1.81 -1.16 -1.51
H 2.02 0.66 -1.08

Product (Å), -19 kJ/mol from the start
C -1.74 -0.66 1.02
N -0.53 0.12 1.15
C 0.20 -0.08 2.16
C 1.60 0.40 -2.82
N 0.99 0.16 -1.73
O 0.56 1.33 -1.12
H -1.69 -1.21 0.08
H -1.89 -1.36 1.85
H -2.60 0.01 0.96
H 0.13 1.00 -0.30
H -0.06 -0.82 2.93
H 1.12 0.48 2.28
H 1.97 -0.46 -3.36
H 1.75 1.41 -3.18

Changing bonds at start, saddle and product (Å; atoms numbered as listed): N2–H10 1.01, 1.07, 1.82; C3–C4 1.53, 2.44, 5.20; O6–H10 3.02, 1.55, 0.98